Calculated reactions (gas phase, no zero-point energy; relative to separate molecules; closed-shell steps only)

**C#CCC(=O)O.C=CO**
1. C#CCC(=O)OC(C)O; Ea = 1.01 ± 0.02 eV  (addition)
2. C#CCC(O)(O)CC=O; Ea = 1.07 ± 0.02 eV  (addition)
3. CC(O)C=C=CC(=O)O; Ea = 1.45 ± 0.02 eV  (addition)
4. C#C/C=C(/O)OC(C)O; Ea = 1.51 ± 0.02 eV  (addition)
5. C#CCC(=O)OC=C.O; Ea = 1.98 ± 0.02 eV
6. C=CO/C=C/CC(=O)O; Ea = 2.40 ± 0.02 eV  (addition)


**C#CC1=CCC2=C1C(=O)N2C**
1. C#CC1=CC/C(=N\C)C1=C=O; Ea = 0.36 ± 0.03 eV  (ring opening)
2. C#CC1=C2C(=O)N(C)C2=CC1; Ea = 1.30 ± 0.03 eV  ([1,5] hydrogen shift)
3. C#CC1=CCC2=NC(=O)C12C; Ea = 3.00 ± 0.09 eV  ([1,3] shift of a group)


**C=C1SCO[Si]1(N)Br**
1. N[Si]1(Br)OCCC1=S; Ea = 2.65 ± 0.02 eV  ([1,3] shift of a group)
2. C=C(SC=O)[SiH](N)Br; Ea = 3.08 ± 0.02 eV
3. C=CSCO[Si](=N)Br; Ea = 3.37 ± 0.02 eV
4. N[Si@]12C[C@@]1(Br)SCO2; Ea = 3.91 ± 0.03 eV


**CC1CC12C=CC(=[NH2+])C=C2**
1. CC1C[C+]2C=CC1(N)C=C2; Ea = 3.42 ± 0.03 eV


**CC(=O)OCC(=O)O.CCO**
1. CCOC(C)=O.O=C(O)CO; Ea = 1.64 ± 0.02 eV
2. CCOC(C)(O)OCC(=O)O; Ea = 1.79 ± 0.02 eV  (addition)


**C=C1C(=C=S)CN1O**
1. C=C(C#[S+])C(=C)[N-]O; Ea = 1.45 ± 0.09 eV  (ring opening)
2. ON1CC2=C1CC2=S; Ea = 2.32 ± 0.03 eV  (ring closure (ring of 4))
3. C=C=C(C#[S+])C[N-]O; Ea = 2.42 ± 0.09 eV  (ring opening)


**CCC(O)C#CN=O**
1. [O-][N+]#C[C@H]1CC[C@H]1O; Ea = 1.93 ± 0.03 eV
2. CCC(O)C(=O)C#N; Ea = 2.77 ± 0.03 eV  ([1,3] shift of a group)
3. C[C@H]1C(=C=NO)[C@@H]1O; Ea = 2.86 ± 0.03 eV
4. CCC1O/C1=C/N=O; Ea = 3.38 ± 0.03 eV
5. CC.O=CC#CN=O; Ea = 4.11 ± 0.02 eV  (loss of ethane)


**CCO.O=C(O)Cc1ccco1**
1. CCOC(O)(O)Cc1ccco1; Ea = 1.65 ± 0.02 eV  (addition)
2. CCOC(=O)Cc1ccco1.O; Ea = 1.76 ± 0.02 eV
3. CCOC1(CC(=O)O)CC=CO1; Ea = 2.35 ± 0.02 eV  (addition)
4. CCOC1C=C(CC(=O)O)OC1; Ea = 2.50 ± 0.02 eV  (addition)
5. CCOC1CC=C(CC(=O)O)O1; Ea = 2.58 ± 0.02 eV  (addition)
6. C[C@H](O)[C@@]1(CC(=O)O)C=CCO1; Ea = 2.94 ± 0.02 eV  (addition)


**C#CCCC(=O)O.[SiH4]**
1. C#CCCC(=O)O[SiH3].[H][H]; Ea = 2.11 ± 0.02 eV
2. C#CCCC=O.O[SiH3]; Ea = 2.21 ± 0.03 eV
3. C=C([SiH3])CCC(=O)O; Ea = 2.31 ± 0.02 eV  (addition)
4. O=C(O)CC/C=C/[SiH3]; Ea = 2.34 ± 0.02 eV  (addition)
5. OC1(O[SiH3])C=CCC1; Ea = 2.93 ± 0.09 eV


**C=C1C(=N)C1S.O=C=C=NCCl**
1. N=C1[C@H](S)[C@@]12C/C(=N/CCl)C2=O; Ea = 0.21 ± 0.04 eV  ([2+2] cycloaddition)
2. C=C1C(=N)C1SC(=O)/C=N/CCl; Ea = 0.62 ± 0.04 eV  (addition)


**ClO/N=C1\[C]N=CO1**
1. O=CN=C=C=NOCl; Ea = 0.36 ± 0.09 eV  (ring opening)
2. O=NC1=C=[N+]=CO1.[Cl-]; Ea = 0.41 ± 0.09 eV  (dissociation)
3. N#C/C(=N\C=O)OCl; Ea = 1.33 ± 0.09 eV


**C1=CCC=C1.COC(=O)CC(=O)O**
1. COC(=O)C[C@]1(O)O[C@H]2C=C[C@@H]1C2; Ea = 1.52 ± 0.02 eV  ([4+2] cycloaddition)
2. COC(=O)CC(O)(O)C1C=CC=C1; Ea = 1.79 ± 0.02 eV  (addition)
3. O=C(O)CC(=O)OCC1C=CCC1; Ea = 2.38 ± 0.02 eV  (addition)